Calculated reaction energies (gas phase, no zero-point energy; reactants and products apart; closed-shell steps only)

From CC(=O)C(F)CCS

| product | reaction energy (eV) | kind |
|---|---|---|
| C[C@@]1(O)SCC[C@H]1F | -0.36 ± 0.02 |  |
| CC(=O)/C=C/CS.F | 0.49 ± 0.02 | loss of hydrogen fluoride |
| C.O=C1SCCC1F | -0.04 ± 0.02 | loss of methane |
| C=C(O)C(F)CCS | 0.48 ± 0.02 | [1,3] hydrogen shift |
| C/C(O)=C(\F)CCS | 0.47 ± 0.02 | [1,3] hydrogen shift |
| C=CC(F)C(C)=O.S | 0.96 ± 0.02 | loss of hydrogen sulfide |

---

From C=C(C)[C@@H](C(=S)OC)[C@@H](C)N

| product | reaction energy (eV) | kind |
|---|---|---|
| COC(=S)[C@H]1[C@@H](C)NC1(C)C | 0.26 ± 0.03 |  |
| C.C=C(C)/C(=C/N)C(=S)OC | 0.28 ± 0.03 | loss of methane |

---

From CN1CC(S)=C=N1

| product | reaction energy (eV) | kind |
|---|---|---|
| CN1CC(=S)C=N1 | -2.65 ± 0.02 | [1,3] hydrogen shift |
| CN1CC1(S)C#N | -2.34 ± 0.02 | [1,3] shift of a group |
| C/N=C/C(S)C#N | -3.05 ± 0.02 |  |

---

From ClC#CC1=NOO1.O=C1SC(=O)C1=O

| product | reaction energy (eV) | kind |
|---|---|---|
| O=C1SC(=O)C12OC(Cl)=C=C1OON12 | 0.67 ± 0.04 | [4+2] cycloaddition |
| O=C1SC2(OC(Cl)=C=C3OON32)C1=O | 0.94 ± 0.04 | [4+2] cycloaddition |
| O=C1SC(Cl)=C(C2=NOO2)C(=O)C1=O | -1.77 ± 0.04 |  |

---

From C=CC(=O)N(CC)CO

| product | reaction energy (eV) | kind |
|---|---|---|
| C=CC(=O)NCC.C=O | 0.75 ± 0.03 | loss of formaldehyde |
| CCN1COC(C)C1=O | -0.48 ± 0.03 |  |
| CCN1COCCC1=O | -0.40 ± 0.03 |  |
| C/C=N/CO.CC=C=O | 1.54 ± 0.03 |  |
| C/C=C([O-])\[N+](=C\C)CO | 1.66 ± 0.03 | [1,5] hydrogen shift |
| C=C.C=CC(=O)NCO | 0.86 ± 0.03 | loss of ethylene |

---

From C=C=C1CCNCN1C

| product | reaction energy (eV) | kind |
|---|---|---|
| C=C/C(CCN=C)=N\C | -0.08 ± 0.03 |  |
| C=C=C(CCN=C)NC | 0.56 ± 0.03 |  |
| C=C1CNCC/C1=N/C | -0.78 ± 0.03 | [1,3] shift of a group |
| C=C=C(C)N(C)CN=C | 0.77 ± 0.03 |  |